Loss of hydrogen fluoride, calculated barrier and reaction energy (gas phase, no zero-point energy; products apart, ions in contact; closed-shell steps only; from a machine-learned potential, ±0.6 kcal/mol)

(barrier, reaction energy; kcal/mol)
CP(S)/N=C(/N)F | CP(S)N=C=N.F | 41.1 | +13.8
F[C@H]1C=C2CC[C@H]2N1 | C1=CC2=CCC2N1.F | 48.3 | +20.1
CNOC(O)(F)C(=N)NC | CNOC(=O)C(=N)NC.F | 48.9 | +0.5
NOCCC/C(S)=C(\F)S | F.NOCCCC(S)=C=S | 51.8 | +12.2
FC#CNCF | C=NC#CF.F | 52.5 | +13.9
CC[C@](C)(F)[C@H](C)C(C)C | C/C=C(\C)C(C)C(C)C.F | 55.4 | +14.4
CCC(F)(S)COC | C/C=C(\S)COC.F | 59.3 | +12.0
CCC(F)(S)COC | CC/C(S)=C\OC.F | 59.4 | +13.6
C=CSC(F)(C=C)CC | C=C=C(CC)SC=C.F | 63.2 | +24.9
CC(C)(F)C(C)(F)C(=S)Cl | C=C(C(=S)Cl)C(C)(C)F.F | 64.2 | +12.3
O=CNOCCF | C=CONC=O.F | 66.7 | +10.0
COC/C(C)=C(\F)CS | COCC(C)=C=CS.F | 71.2 | +24.7
CC[C@](F)(Br)[C@@H]1CCNO1 | CC/C(Br)=C1/CCNO1.F | 71.9 | +14.2
CCSC(F)=S | F.S=C1CCS1 | 80.2 | +9.1
COC/[N+](C)=C\C(F)F | C=[N+](/C=C/F)COC.F | 94.5 | +9.3